Partners for CC#C/C=C/C: lowest computed barriers found (electronic energies, gas phase; relative to separate molecules)

barrier and reaction energy in kcal/mol
isoprene → C=C[C@@]1(C)CC(C)=C=C[C@H]1C   26.9 ± 0.4   -7.1 ± 0.5
1,3-butadiene → C=C[C@@H]1CC(C)=C=C[C@H]1C   28.4 ± 0.4   -11.1 ± 0.4
acetic acid → C/C=C/C=C(\C)OC(C)=O   34.0 ± 0.4   -25.7 ± 0.4
boron trifluoride → CC#C[C@@H](B(F)F)[C@@H](C)F   35.7 ± 0.7   +19.1 ± 0.7
phosphine → CC=C=CC(C)P   39.1 ± 2.1   -19.7 ± 0.5
silane → CC=C=CC(C)[SiH3]   39.2 ± 0.5   -24.6 ± 0.5
pyrrole → CC1=C=C[C@@H](C)[C@@H]2NC=C[C@H]12   41.1 ± 0.8   +8.3 ± 0.8